Isomers by computed energy, kcal/mol (gas phase, electronic energies; best shapes found; from a machine-learned potential, ±0.6 kcal/mol)

CC/C(O)=C(\F)C(=O)F  0.0
CCC(=O)/C(F)=C(\O)F  9.9
CCC(O)(F)C(F)=C=O  30.9
O/C(F)=C(/F)C1(O)CC1  44.5

---

C[C@@H]1CO[C@H](C)[C@H]1CP  0.0
CC[C@@H](CP)[C@H](C)C=O  2.3
C=C(C)[C@H](CP)[C@@H](C)O  9.9
C/C=C(\CP)C(C)CO  12.4
C=C[C@@H](CP)[C@H](C)CO  15.4

---

CC1C=C([SiH](C)C)CNO1  0.0
C=C(/C=C(/C)ON)[SiH](C)C  11.2
C=C(CC1(C)NO1)[SiH](C)C  13.7

---

NCC#CC=O  0.0
O=C/C=C1\CN1  0.7
CNC#CC=O  3.4
CN=C=C=CO  8.1
N=C1C/C1=C/O  12.0
C=C1N/C1=C/O  22.9
OC=C=C1CN1  27.8
OC1C#CCN1  57.1
OC1C#CNC1  67.1

---

C/C=C(C)\C=C(/C)NC  0.0
CC/C(C)=C/C(C)=N/C  0.1
C=C(/C=C(/C)NC)CC  2.4
C=C1CC(C)(CC)N1C  7.1
CN/C(C)=C/C1(C)CC1  10.4
CCC(C)=C=C(C)NC  15.6

---

O[C@]12C=C(Br)C(=S)[C@H]1O2  0.0
OC1=C[C@@]2(Br)O[C@@H]1C2=S  23.9
O=C1[C@@H]2[C@]3(S)[C@H]1O[C@]23Br  31.9